O=C(O)c1ccc[nH]1 with 7 partners: lowest computed barriers found (gas phase, electronic energies; reactants and products apart; ±0.7 kcal/mol)

phosphaethene: CPOC(=O)c1ccc[nH]1, barrier 12.3 kcal/mol, ΔE -33.3 kcal/mol
acetic acid: CC(O)(O)OC(=O)c1ccc[nH]1, barrier 13.4 kcal/mol, ΔE 1.8 kcal/mol
2-methoxybutadiene: C=CC(C)(OC)OC(=O)c1ccc[nH]1, barrier 22.7 kcal/mol, ΔE -10.1 kcal/mol
hydrogen cyanide: N=COC(=O)c1ccc[nH]1, barrier 22.9 kcal/mol, ΔE -2.5 kcal/mol
cyclopentadiene: O=C(O)[C@@]12C=C[C@@H](N1)[C@@H]1CC=C[C@@H]12, barrier 27.6 kcal/mol, ΔE 4.4 kcal/mol
methanol: COC(O)(O)c1ccc[nH]1, barrier 41.5 kcal/mol, ΔE 4.5 kcal/mol
ammonia: NC(=O)c1ccc[nH]1.O, barrier 45.5 kcal/mol, ΔE -0.7 kcal/mol